Calculated relative energies of isomers, kcal/mol (gas phase, electronic energies; best shapes found; ±0.8 kcal/mol)

isomer,energy
C[C@H]1N=C(F)CC[C@H]1O,0.0
C[C@H]1N[C@]2(F)CC[C@H]1O2,2.8
C=CC(O)CCC(=N)F,18.6
C[C@@H]1[C@H](O)C[C@H]2[C@H](F)N21,29.3

---

isomer,energy
C[C@H]1O[C@@H]2OCCC=C2[C@H]1S,0.0
O=CCC(S)C1=COCCC1,0.8
C=CO[C@H]1OCCC[C@H]1C=S,12.9
C=COC1OCCC/C1=C\S,15.7
C=COC/C(=C/S)CCC=O,20.5